[1,3] hydrogen shift, calculated (gas phase, no zero-point energy; closed-shell steps only)

(barrier, reaction energy; kcal/mol)
O/C=N/CCNCO>>O=CNCCNCO  37.4 ± 0.6  -12.0 ± 0.6
NC[C@@H]1CO[C@@H](OS(=O)(=O)O)C1>>NC[C@@H]1CO[C@@H]([OH+]S(=O)(=O)[O-])C1  39.8 ± 0.8  14.9 ± 0.9
C/C=C(/O)N(N)P>>C/C=C(/[O-])[NH+](N)P  40.5 ± 0.5  20.9 ± 0.5
O=P(O)(O)OC1CCCO1>>O=P([O-])(O)[OH+]C1CCCO1  42.2 ± 0.7  26.9 ± 0.7
C/C=C(/O)N(N)P>>C/C=C(/O)N([NH3+])[PH-]  44.5 ± 0.5  38.5 ± 0.5
C=CC(Br)CCC(N)=O>>C=CC(Br)CCC(=N)O  48.0 ± 0.6  12.5 ± 0.6
O=P(O)(O)O[C@@H]1C[C@H](O)CO1>>O=P([O-])([OH2+])OC1CC(O)CO1  48.9 ± 0.8  28.8 ± 0.8
C=CC(C)CC(C=C)S(C)=O>>C=CC(C)CC(C=C)[S+]([CH2-])O  50.2 ± 0.8  27.4 ± 0.8
BN=C=O>>B=NC=O  51.3 ± 0.3  12.8 ± 0.3
C=C(N)N(CC)CF>>C=C([NH-])[NH+](CC)CF  51.4 ± 0.6  39.5 ± 0.6
C=CCCC(C=C)S(C)=O>>C=CCC[C-](C=C)[S+](C)O  52.8 ± 0.7  22.6 ± 0.7
CCC1=C(C)C(=O)C2=NC21>>CCC1=C(C)C(=O)C2N=C12  53.9 ± 0.7  1.8 ± 0.7
C[C@@H]1S[C@H]1C(=S)C#CF>>CC1S/C1=C(/S)C#CF  60.6 ± 0.6  10.1 ± 0.6
O/C=C(/CF)CBr>>O=CC(CF)CBr  64.3 ± 0.5  -4.6 ± 0.5
CC(C)C(Br)CCS(C)(=O)=O>>CC(C)C(Br)CC=S(C)(=O)O  66.6 ± 0.8  45.1 ± 0.8
CC(=O)CCC(Br)P(C)C>>C/C(O)=C\CC(Br)P(C)C  68.5 ± 0.7  11.7 ± 0.7
CC(=O)CCCBr>>C=C(O)CCCBr  69.9 ± 0.5  12.4 ± 0.5
CC(=O)CCCBr>>C/C(O)=C\CCBr  71.4 ± 0.5  12.4 ± 0.5
CP(C)CCC(Br)C=O>>CP(C)CC/C(Br)=C\O  72.8 ± 0.6  9.3 ± 0.6
CN1C(=S)CC1O>>CN1C(S)=CC1O  73.8 ± 0.5  27.9 ± 0.5
CCCC(=O)C1(CC)CO1>>CC/C=C(\O)C1(CC)CO1  74.3 ± 0.4  9.0 ± 0.4
CSC(Br)CCOC(C)=O>>C=C(O)OCCC(Br)SC  75.4 ± 0.7  26.7 ± 0.7
NN(CO)C(=O)CO>>N[NH+](CO)/C([O-])=C/O  76.4 ± 0.6  38.8 ± 0.6
C[C@@H]1CC(=O)S[C@@H]1S>>C[C@@H]1C=C(O)S[C@@H]1S  76.6 ± 0.6  20.3 ± 0.6
C=C[C@@H](C[C@H](C=C)C(=O)O)B(O)O>>C=CC(C/C(=C/C)C(=O)O)B(O)O  86.1 ± 0.9  -0.5 ± 0.9